Loss of hydrogen fluoride, calculated (electronic energies, gas phase; products apart; closed-shell steps only; machine-learned potential, ±3 kJ/mol)

barrier, reaction energy in kJ/mol
- NC1=CC(O)(F)OCCC1 → F.NC1=CC(=O)OCCC1: 117, -1
- CCC(O)(F)C(=C=N)OC → CCC(=O)C(=C=N)OC.F: 155, +23
- C=C(CCC)C(C)(F)S → C=C(CCC)C(C)=S.F: 179, +28
- CC(=N)P(O)C(C)(C)F → C=C(C)P(O)C(C)=N.F: 236, +62
- CP/C(C)=C(\Cl)C(F)C#N → C=C(PC)/C(Cl)=C\C#N.F: 254, +12
- CC[C@]1(F)[C@H]2N[C@H]21 → CCC1=C2NC12.F: 401, +159